Calculated reaction path (electronic energies, gas phase; from a machine-learned potential, ±5 kJ/mol)

CO[C@]1(C)[C@H]2ON21 → CO/C(C)=N\C=O

Reactant (Å):
C -1.64 0.69 0.59
O -1.01 0.32 -0.62
C 0.30 -0.09 -0.46
C 0.51 -1.43 0.17
C 1.29 1.00 -0.49
O 2.38 0.27 -0.93
N 1.04 0.29 -1.71
H -1.80 -0.17 1.24
H -1.05 1.44 1.13
H -2.60 1.12 0.32
H 0.14 -1.43 1.20
H 1.57 -1.67 0.18
H -0.04 -2.17 -0.40
H 1.29 2.07 -0.34

Transition state (Å), 60 kJ/mol above it:
C -1.48 0.80 0.70
O -1.01 0.41 -0.59
C 0.24 -0.18 -0.58
C 0.40 -1.52 0.05
C 1.30 0.95 -0.58
O 2.53 0.52 -0.58
N 0.94 0.15 -1.77
H -1.63 -0.07 1.34
H -0.78 1.49 1.18
H -2.43 1.30 0.54
H 0.05 -1.52 1.09
H 1.45 -1.79 0.04
H -0.17 -2.25 -0.51
H 0.99 1.98 -0.45

Product (Å), at -353 kJ/mol:
C -1.46 0.50 1.03
O -0.44 0.78 0.08
C 0.41 -0.20 -0.30
C 0.13 -1.60 0.14
C 1.67 1.39 -1.41
O 2.36 2.15 -0.78
N 1.40 0.07 -1.03
H -2.13 -0.27 0.68
H -1.02 0.21 1.99
H -2.00 1.43 1.16
H 0.13 -1.68 1.22
H 0.90 -2.25 -0.27
H -0.84 -1.94 -0.22
H 1.27 1.65 -2.40

Changing bonds at start, saddle and product (Å; atoms numbered as listed): C3-C5 1.47, 1.55, 2.32; O6-N7 1.55, 2.02, 2.30